Calculated reaction energies (gas phase, no zero-point energy; closed-shell steps only; machine-learned potential, ±0.9 kcal/mol)

reactant: F[CH:2](F)/C=[N:1]/Cc1ccc(Cl)cc1
product: F[C:2](F)=C[NH:1]Cc1ccc(Cl)cc1
bonds: broken C2–H3; formed N1–H3
reaction energy: +11 kcal/mol